Calculated reactions, lowest barriers found (gas phase, no zero-point energy; products apart; closed-shell steps only; machine-learned potential)

product, barrier, reaction energy (kcal/mol)

Reactions of CCOC(C)([SiH3])C=N
C/C([SiH3])=C/N.CC=O	48 ± 1	1 ± 1  (loss of acetaldehyde)
C/C([SiH3])=C\N.CC=O	49 ± 1	0 ± 1  (loss of acetaldehyde)
CCOC1(C)CN[SiH2]1	68 ± 1	-14 ± 1
C=C.CC(O)([SiH3])C=N	71 ± 1	17 ± 1  (loss of ethylene)
C[C@]1([SiH3])OCC[C@@H]1N	87 ± 1	-11 ± 1
C=NC(C)([SiH3])OCC	101 ± 3	4 ± 1
C#N.CCOC(C)[SiH3]	101 ± 1	11 ± 1  (loss of hydrogen cyanide)


Reactions of CCCC(C=O)(OC)ON
CCC[C@]1(OC)ON[C@H]1O	50 ± 1	4 ± 1
C=O.CCC/C(=C\O)ON	58 ± 1	24 ± 1  (loss of formaldehyde)
CCCC(=C=O)ON.CO	73 ± 1	29 ± 1  (loss of methanol)


Reactions of O=C(OCCF)OCc1ccc(C(F)(F)F)cc1
C=CF.O=C(O)OCc1ccc(C(F)(F)F)cc1	57 ± 1	14 ± 1
C=C1C=CC(C(F)(F)F)=CC1OC(=O)OCCF	58 ± 1	30 ± 1  ([3,3] sigmatropic shift)


Reactions of CC(C)CN(O)CO
CC(C)C[NH+]([O-])CO	48 ± 1	14 ± 1  ([1,2] hydrogen shift)
CC(C)/C=N/CO.O	59 ± 1	-22 ± 1  (loss of water)
CC(C)/C=N\CO.O	64 ± 1	-19 ± 1  (loss of water)
C=CC.C=NCO.O	94 ± 2	8 ± 1


Reactions of COC(=O)OCS
C=S.COC(=O)O	30 ± 1	18 ± 1
COC1(O)OCS1	47 ± 1	27 ± 1
CO.O=C1OCS1	57 ± 1	24 ± 1  (loss of methanol)
C=O.COC(=O)S	64 ± 1	23 ± 1  (loss of formaldehyde)
COC(=O)OC=S.[H][H]	88 ± 1	32 ± 1  (loss of hydrogen)


Reactions of O=N[C@]1(O)C[C@H](O)C[C@@H]1CF
O.O=NC1=C(CF)CC(O)C1	71 ± 1	14 ± 1  (loss of water)
O=NC(=O)CC(O)CCCF	90 ± 1	11 ± 2
C[C@H](O)C[C@H](CF)C(=O)N=O	91 ± 1	11 ± 2